Calculated reactions (gas phase, no zero-point energy; relative to separate molecules; closed-shell steps only; machine-learned potential)

reaction, barrier (kcal/mol)
C/C=N/C(C)=C/N>>CC1=N[C@@H](C)[C@@H]1N,31.9 ± 0.5
C/C=N/C(C)=C/N>>C=C(C=[NH2+])[N-]CC,63.9 ± 0.5
C/C=N/C(C)=C/N>>C=C/N=C(/C)CN,65.3 ± 0.5
C/C=N/C(C)=C/N>>C=CN/C(C)=C/N,65.7 ± 0.5
C/C=N/C(C)=C/N>>C/C=N/C1(C)CN1,72.0 ± 0.5
CCCC(SC=S)=C(C)C>>C=C(C)C(=S)CCC.C=S,52.9 ± 2.1
CCCC(SC=S)=C(C)C>>CCC=C=C(C)C.S=CS,60.7 ± 0.7
CCCC(SC=S)=C(C)C>>C=C.C=C(SC=S)C(C)C,62.7 ± 0.7
CCCC(SC=S)=C(C)C>>CC(C)=C1C[C@@H](C)[C@@H](S)S1,65.3 ± 0.7
CCCC(SC=S)=C(C)C>>CCCC=C(C)C.S=C=S,75.9 ± 0.7
C/C=C(/N)F.C=NCN1[S+]2[CH-]C12F>>C=NCN1S[C@@H]([C@H](C)C(=N)F)[C@@H]1F,27.5 ± 1.0
COSC(=S)C(=O)OC(C)=N>>CC#N.COSC(=S)C(=O)O,20.3 ± 0.8
COSC(=S)C(=O)OC(C)=N>>C=O.CC(=N)OC(=O)C(=S)S,42.7 ± 0.8
COSC(=S)C(=O)OC(C)=N>>C=C=N.COSC(=S)C(=O)O,43.1 ± 0.8
COC1(C)CN(C)C=C1C>>C=O.CC1=C(C)CN(C)C1,45.1 ± 0.7
COC1(C)CN(C)C=C1C>>CO.Cc1cn(C)cc1C,47.9 ± 0.7
C=C1CN=C(C)CC1C>>C=C1CC(C)C(=C)CN1,66.3 ± 0.6
C=C1CN=C(C)CC1C>>C=C1C[C@@H](C)[C@]2(C)CN12,71.1 ± 0.6
C=C1CN=C(C)CC1C>>C=C=NCC(=C)C(C)C,108.3 ± 0.6
CN(CN)NO>>CNCN.N=O,41.0 ± 0.4
CN(CN)NO>>C=N.CNNO,63.0 ± 0.4
C[SiH2][C@@H]1CCC[C@H]([SiH3])[C@H]1CO>>C.[SiH3][C@H]1CCC[C@H]2[SiH2]OC[C@H]12,47.0 ± 0.8
C[SiH2][C@@H]1CCC[C@H]([SiH3])[C@H]1CO>>C=C1[C@@H]([SiH3])CCC[C@H]1[SiH2]C.O,73.0 ± 0.8
C/C(S)=C/CC=O>>CC(=S)[C@@H]1C[C@@H]1O,19.4 ± 0.5
C/C(S)=C/CC=O>>CC1=CCC(O)S1,36.9 ± 0.5
C/C(S)=C/CC=O>>CC(=S)CCC=O,51.5 ± 0.5
C/C(S)=C/CC=O>>C=CC(C)(S)C=O,54.9 ± 0.6
C/C(S)=C/CC=O>>C=CC(C)=S.C=O,56.4 ± 0.5
C/C(S)=C/CC=O>>C/C(S)=C/C=C/O,66.2 ± 0.5
C=C/C(C)=C(/C)N=C>>CC1=CCCN=C1C,23.0 ± 0.6
C=C(S)C#CC(C#N)CC>>CCC(C#N)C#CC(C)=S,55.5 ± 0.7
C=C(S)C#CC(C#N)CC>>C=C1S/C1=C/C(C#N)CC,63.4 ± 0.7
C=C(S)C#CC(C#N)CC>>CCC1C2=C=C(S)CN=C21,76.9 ± 0.8
CC(C(=O)O)C(=O)OCCl>>C/C=C(\O)OCCl.O=C=O,36.2 ± 0.7
CC(C(=O)O)C(=O)OCCl>>C/C(C(=O)O)=C(/O)OCCl,68.0 ± 0.7
CC(C(=O)O)C(=O)OCCl>>CC(C(=O)OCCl)=C(O)O,68.4 ± 0.7
CC(C(=O)O)C(=O)OCCl>>C/C(C(=O)O)=C(\O)OCCl,71.0 ± 0.7
CC(C(=O)O)C(=O)OCCl>>CC(=C=O)C(=O)O.OCCl,75.0 ± 0.7
CC(C(=O)O)C(=O)OCCl>>CC(=C=O)C(=O)OCCl.O,77.2 ± 0.7
CC(C(=O)O)C(=O)OCCl>>CCC(=O)OCCl.O=C=O,78.0 ± 0.7